[3,3] sigmatropic shift, calculated barrier and reaction energy (gas phase, no zero-point energy; closed-shell steps only)

(barrier, reaction energy; kcal/mol)
- CC1=NC(=O)N=C=CC1 → C[C@@]1(N=C=O)C[C@H]1C#N: 19.9 ± 2.1, -32.5 ± 0.6
- C=CS[C@@]1(C)C(=C)[C@H]1C → CC1=C(CCC=S)C1C: 40.0 ± 0.6, 7.8 ± 0.6
- N#C[C@@]1(Br)CC=CC[C@@H]1Br → C=C[C@@H]1C[C@H](Br)C(Br)=C=N1: 77.9 ± 0.7, 61.3 ± 0.7
- C=C=C(NC)C(C)/C=N\N → C/C=C\N(N)CC#CNC: 55.4 ± 0.7, 20.9 ± 0.7
- C=C(CC)O[Si](C)(N)C(=C)C → CCC(=O)CC/C(C)=[Si](\C)N: 55.7 ± 0.9, 44.8 ± 0.8
- CC/N=N\CC(C#CF)CC → C=NN(CC)C(F)=C=CCC: 32.5 ± 0.8, -18.2 ± 0.8
- C#CC(C)(N/C=C/N)C(C)C → CC(=C=CC(N)C=N)C(C)C: 29.3 ± 0.8, -11.8 ± 0.8
- C/C=C1/SCC=CC1C → C=CC1[C@@H](C)C(=S)[C@@H]1C: 51.4 ± 0.6, 17.2 ± 0.6
- O=C=C(C(=S)Br)C1NC1=O → N=C1C=C(C(=S)Br)C(=O)O1: 14.2 ± 0.7, -41.0 ± 0.7
- C=C(OC#N)C1=CC1 → C=C=C1CC1N=C=O: 30.8 ± 0.6, -24.3 ± 0.6
- C=CCN=C=C(C)C → C=CCC(C)(C)C#N: 19.2 ± 0.6, -33.2 ± 0.6
- ClC12C=C1CC=CO2 → O=C[C@@H]1CC2=C(Cl)[C@@H]21: 61.4 ± 0.6, 37.3 ± 0.6